S[SiH2]Cl with 12 partners: lowest computed barriers found (gas phase, no zero-point energy; reactants and products apart; machine-learned potential)

barrier and reaction energy in kcal/mol
ethanol → CCO[SiH2]S.Cl   10.5 ± 0.4   -1.9 ± 0.4
formonitrile oxide → S/C=N\O[SiH2]Cl   13.8 ± 0.5   -40.1 ± 0.4
vinyl alcohol → C=CO[SiH2]S.Cl   18.0 ± 0.4   +1.1 ± 0.4
hydrogen fluoride → Cl.F[SiH2]S   25.5 ± 0.3   -9.6 ± 0.3
1,3-butadiene → C/C=C\C[SiH](S)Cl   27.0 ± 0.5   -34.0 ± 0.5
phosphaethene → S[SiH2]CPCl   27.9 ± 0.4   -15.9 ± 0.3
pyrrole → S[Si@H](Cl)[C@H]1C=CCN1   31.8 ± 0.6   -2.6 ± 0.6
methylborane → BCl.C[SiH2]S   35.1 ± 0.4   +0.7 ± 0.3
aniline → NC1=CC(S[SiH2]Cl)CC=C1   36.0 ± 0.8   +11.3 ± 0.7
phenol → S[SiH](Cl)Oc1ccccc1.[H][H]   36.0 ± 0.7   -19.9 ± 0.7
hydrogen cyanide → S[SiH2]/N=C\Cl   36.5 ± 0.4   +6.3 ± 0.3
silane → [SiH3]Cl.[SiH3]S   39.8 ± 0.3   +2.1 ± 0.3